Lowest calculated barriers found (gas phase, electronic energies; reactants and products apart; closed-shell steps only; machine-learned potential)

Reactions of CNC1ON1C
* CN/C=[N+](/C)[O-], barrier 132 ± 2 kJ/mol, ΔE -47 ± 2 kJ/mol
* C[N-]O/C=[NH+]/C, barrier 182 ± 9 kJ/mol, ΔE +91 ± 2 kJ/mol
* CNC(=O)NC, barrier 188 ± 9 kJ/mol, ΔE -303 ± 2 kJ/mol
* C=NC(O)NC, barrier 208 ± 2 kJ/mol, ΔE -163 ± 2 kJ/mol
* CON(C)C=N, barrier 382 ± 2 kJ/mol, ΔE -29 ± 2 kJ/mol

* * *

Reactions of ClP[C@@]12C[C@@H]1C2
* C=CCC#[PH]Cl, barrier 155 ± 2 kJ/mol, ΔE +122 ± 2 kJ/mol
* C=CC(=C)PCl, barrier 191 ± 2 kJ/mol, ΔE -97 ± 2 kJ/mol
* P=C1CC(Cl)C1, barrier 244 ± 2 kJ/mol, ΔE -7 ± 2 kJ/mol
* CC1C/C1=P\Cl, barrier 259 ± 2 kJ/mol, ΔE -62 ± 2 kJ/mol

* * *

Reactions of C=C=NSSC1(Cl)CC1
* C=C(CCC(=S)Cl)N=S, barrier 208 ± 3 kJ/mol, ΔE +1 ± 9 kJ/mol
* C=C=NSCCC(=S)Cl, barrier 227 ± 3 kJ/mol, ΔE -27 ± 3 kJ/mol
* C=C=NSS/C(Cl)=C\C, barrier 269 ± 9 kJ/mol, ΔE -33 ± 3 kJ/mol
* C=C=NSSC1=CC1.Cl, barrier 270 ± 3 kJ/mol, ΔE +171 ± 3 kJ/mol
* C=C=NSSC(Cl)C=C, barrier 273 ± 3 kJ/mol, ΔE -21 ± 3 kJ/mol

* * *

Reactions of C#C[C@H]1C[C@H]1N.NCCCNP
* NCCCNP/C=C/[C@H]1C[C@H]1N, barrier 162 ± 4 kJ/mol, ΔE -169 ± 4 kJ/mol

* * *

Reactions of C=NCC1CN1.O=C(Cl)CF
* C=NC[C@H]1CN1[C@](O)(Cl)CF, barrier 117 ± 3 kJ/mol, ΔE -47 ± 3 kJ/mol
* FC[C@H](Cl)OC/N=C/[C@H]1CN1, barrier 157 ± 3 kJ/mol, ΔE -30 ± 3 kJ/mol
* FC[C@H](Cl)OC/N=C\[C@@H]1CN1, barrier 194 ± 3 kJ/mol, ΔE -10 ± 3 kJ/mol

* * *

Reactions of CC1(C)CCN=C1N
* CC1(C)CCNC1=N, barrier 220 ± 2 kJ/mol, ΔE +5 ± 2 kJ/mol
* C.CC1=C(N)N=CC1, barrier 340 ± 2 kJ/mol, ΔE +96 ± 2 kJ/mol
* CC(C)CCN=C=N, barrier 400 ± 2 kJ/mol, ΔE +84 ± 2 kJ/mol

* * *

Reactions of C/N=c1/oc(Cl)cs1.CC(=C=O)N=S
* C/N=C1/O[C@]2(Cl)[C@H](S1)SN1C(=O)[C@]12C, barrier 86 ± 4 kJ/mol, ΔE -141 ± 4 kJ/mol
* C/N=c1/oc(Cl)c(C(=O)/C(C)=N/S)s1, barrier 213 ± 4 kJ/mol, ΔE -180 ± 4 kJ/mol

* * *

Reactions of CC(=O)N1NN1N=S.N=C1CCNO1
* C=C(OC1(N)CCNO1)N1NN1N=S, barrier 123 ± 4 kJ/mol, ΔE +34 ± 4 kJ/mol

* * *

Reactions of CC[C@]1(/C=C(/C)F)CO[C@H]1Cl
* C=C(/C=C(/C)F)CC.O=CCl, barrier 242 ± 3 kJ/mol, ΔE +3 ± 3 kJ/mol
* CCC(C=O)(/C=C(/C)F)CCl, barrier 288 ± 3 kJ/mol, ΔE -61 ± 3 kJ/mol
* C=O.CCC(/C=C(/C)F)=C/Cl, barrier 289 ± 9 kJ/mol, ΔE +47 ± 3 kJ/mol
* C=C=C[C@@]1(CC)CO[C@H]1Cl.F, barrier 308 ± 3 kJ/mol, ΔE +120 ± 3 kJ/mol

* * *

Reactions of COC([SiH3])C=N
* COC([SiH2-])C=[NH2+], barrier 191 ± 2 kJ/mol, ΔE +101 ± 2 kJ/mol
* C=O.N/C=C/[SiH3], barrier 209 ± 2 kJ/mol, ΔE +13 ± 2 kJ/mol
* CO/C([SiH3])=C/N, barrier 244 ± 2 kJ/mol, ΔE -6 ± 2 kJ/mol
* COC1CN[SiH2]1, barrier 288 ± 2 kJ/mol, ΔE -56 ± 2 kJ/mol
* CO.N=C=C[SiH3], barrier 320 ± 2 kJ/mol, ΔE +44 ± 2 kJ/mol

* * *

Reactions of C=C1C[C@H]1C#C[C@H](N)O
* C#CCC=C=CC(N)O, barrier 211 ± 3 kJ/mol, ΔE -25 ± 3 kJ/mol
* C=C1CC1C#CC=N.O, barrier 218 ± 3 kJ/mol, ΔE +41 ± 3 kJ/mol
* C#CC1CC1=C.NC=O, barrier 235 ± 3 kJ/mol, ΔE -2 ± 3 kJ/mol
* C=C1CC=C=C1C(N)O, barrier 275 ± 9 kJ/mol, ΔE +23 ± 9 kJ/mol
* C=CCC=C=C=C(N)O, barrier 279 ± 3 kJ/mol, ΔE -69 ± 3 kJ/mol

* * *

Reactions of C1COSO1.CSC=O
* CSSOCCOC=O, barrier 135 ± 3 kJ/mol, ΔE -154 ± 3 kJ/mol
* CS.O=CC1COSO1, barrier 301 ± 3 kJ/mol, ΔE +34 ± 3 kJ/mol